Computed activation energies (electronic energies, gas phase; relative to separate molecules; closed-shell steps only)

product, barrier (kJ/mol)

Reactions of C=C1N(N)P1C.O=[C-]/C(Br)=C1\C2O[S+]12
CP1[C-](CC(=O)/C(Br)=C2\C3O[S+]23)N1N	18 ± 4
CP1[C-](CC(=O)/C(Br)=C2/C3O[S+]23)N1N	58 ± 4
Reactions of C=C1C(=O)C(=S)OC1O
C=C(C=O)C(=O)C(=O)S	162 ± 3
C=C(C=O)C(=O)C(O)=S	212 ± 3
O=C1SC/C(=C\O)C1=O	218 ± 9
C=C=C(O)C(=S)OC=O	281 ± 3
C=C(C(=O)O)C(=O)C=S	305 ± 3
C[C@]12O[C@H]1OC(=S)C2=O	315 ± 3
C=CC(=O)C(=S)OC=O	378 ± 3
Reactions of CCN(N)CC/C(C)=C(/C)Cl
C=C=C(C)CCN(N)CC.Cl	265 ± 3
Reactions of C1=C(N2CN2)C1.O=CONS
OC(ONS)C1(N2CN2)C=C1	181 ± 3
Reactions of C=C(C(C)C)[C@](C)(S)[C@H](C)O
C=C(C(=C)C(C)O)C(C)C.S	248 ± 3
C=CC(C)(S)C(=C)C(C)C.O	311 ± 3
C/C(S)=C(\C)C(C)C.CC=O	313 ± 9
C=C(C(C)=S)C(C)C.CCO	324 ± 3
Reactions of CCSN(CF)[SiH2]C
C=C.C[SiH2]N(S)CF	255 ± 3
CC=S.C[SiH2]NCF	278 ± 2
CCS[SiH](C)NCF	298 ± 2
C=[SiH2].CCSNCF	303 ± 2
Reactions of CC(C#N)N=S.NC(=O)N1N=CS1
CC(C#N)N1S/C=N\N=C(/N)OS1	35 ± 9
Reactions of O=C([O-])CC1CC1
[CH2-]C1COC(=O)C1	210 ± 1
O=C(O)CC1[CH-]C1	217 ± 1
[O-]/C(O)=C\C1CC1	218 ± 1
O=C1C[CH-]CCO1	286 ± 1